Lowest calculated barriers found (electronic energies, gas phase; products apart; ±0.7 kcal/mol)

reaction, reaction energy, barrier (kcal/mol)
COC(OC(C)=S)C(C)C -> CC(=O)S.COC=C(C)C | +17 | 35
COC(OC(C)=S)C(C)C -> CC(C)C=O.COC(C)=S | +10 | 57
COC(OC(C)=S)C(C)C -> CC(C)[C@H]1OC[C@](C)(S)O1 | -6 | 72
COC(OC(C)=S)C(C)C -> C=C=S.COC(O)C(C)C | +33 | 78